[1,2] hydrogen shift, calculated barrier and reaction energy (gas phase, electronic energies; closed-shell steps only)

barrier, reaction energy in kJ/mol
N#CCC(=O)C(=S)C/C=N\O>>N#CCC(=O)C(=S)C[C]NO  319 ± 3  +164 ± 3
CNC#CPC>>C/N=C\C#[PH]C  301 ± 2  +139 ± 2
ClC(Cl)=C1NN1>>ClC(Cl)=C1[N-][NH2+]1  187 ± 2  +76 ± 2
N/C=C1/CCS1>>N[C]C1CCS1  243 ± 2  +121 ± 2
OC1=CCN1>>OC1=[NH+][CH-]C1  258 ± 2  +146 ± 2
O/C=[NH+]/[SiH2-]>>O/C=N/[SiH3]  157 ± 1  -168 ± 1
CC(/C=N/O)CNN>>CC(/C=[NH+]/[O-])CNN  245 ± 2  +44 ± 2
CB(N)CC/C(N)=C/S>>CB(N)CCC(=[NH2+])C[S-]  155 ± 3  +68 ± 3
OC[CH+]c1ccc(Cl)cc1>>[OH+]=CCc1ccc(Cl)cc1  73 ± 3  -15 ± 3
C=CC(/N=C/CC)C(C)C>>C=C[C-](/[NH+]=C/CC)C(C)C  304 ± 3  +115 ± 3